Loss of hydrogen, calculated reaction energy (gas phase, no zero-point energy; products apart; closed-shell steps only)

(reaction energy; kcal/mol)
C1N=NCS1 | [H][H].c1nncs1 | 9.0 ± 0.3
C=C(O)[SiH2][C@H]1C[C@@H]1CCC | C=C1O[Si@@H]1[C@H]1C[C@@H]1CCC.[H][H] | 26.1 ± 0.7
FC(F)(F)C1C=CNC=C1 | FC(F)(F)c1ccncc1.[H][H] | 10.2 ± 0.7
FC1C=CNC=C1 | Fc1ccncc1.[H][H] | 10.2 ± 0.5
C[C@H]1[C@H](C)NO[C@H]1N | C[C@@H]1[N-]OC(=[NH2+])[C@H]1C.[H][H] | 60.8 ± 0.6
COC(=C[SiH3])OC | COC1=C[SiH2]CO1.[H][H] | 11.5 ± 0.5
NNC1=C(F)C1 | N/N=C1C=C\1F.[H][H] | 28.5 ± 0.4
C[SiH2]N(C)CO | CN1[C@H](O)[Si@H]1C.[H][H] | 50.4 ± 0.4